Calculated start, saddle point and product (gas phase, no zero-point energy; from a machine-learned potential, ±2 kJ/mol)

C[C@H]1[C@@H]2[C@H](F)N[C@@]21C → CC1=NC=CC1C.F (loss of hydrogen fluoride)

Reactant (Å):
C -2.07 0.26 0.12
C -0.63 0.69 0.03
C 0.31 0.07 1.04
C 1.67 0.70 0.89
F 1.72 2.06 1.13
N 1.72 0.35 -0.53
C 0.40 -0.28 -0.44
C 0.15 -1.55 -1.19
H -2.15 -0.78 0.44
H -2.60 0.87 0.85
H -2.58 0.37 -0.84
H -0.47 1.74 -0.21
H -0.04 -0.51 1.88
H 2.48 0.25 1.47
H 1.76 1.17 -1.13
H -0.83 -1.97 -0.95
H 0.19 -1.36 -2.26
H 0.92 -2.28 -0.94

Transition state (Å), 158 kJ/mol above it:
C -1.96 -0.33 0.50
C -0.67 0.44 0.25
C 0.23 0.54 1.45
C 1.64 0.68 1.01
F 2.00 2.03 0.89
N 1.65 0.06 -0.29
C 0.33 -0.27 -0.61
C 0.06 -0.98 -1.89
H -1.73 -1.34 0.86
H -2.57 0.17 1.25
H -2.55 -0.41 -0.40
H -0.95 1.44 -0.15
H -0.08 0.47 2.48
H 2.37 0.24 1.69
H 2.20 0.54 -0.98
H -0.98 -1.28 -1.95
H 0.26 -0.32 -2.75
H 0.69 -1.86 -2.00

Product (Å), at -157 kJ/mol:
C -1.77 -1.05 0.44
C -0.88 0.19 0.61
C -0.03 0.18 1.85
C 1.25 0.25 1.46
F 3.40 0.45 -1.59
N 1.37 0.32 0.05
C 0.18 0.29 -0.45
C -0.08 0.34 -1.91
H -1.16 -1.95 0.43
H -2.48 -1.12 1.26
H -2.32 -1.00 -0.50
H -1.50 1.09 0.58
H -0.41 0.11 2.86
H 2.14 0.26 2.07
H 2.71 0.41 -0.94
H -0.60 -0.57 -2.23
H -0.73 1.18 -2.16
H 0.85 0.42 -2.46

Changing bonds at start, saddle and product (Å; atoms numbered as listed): C3-C7 1.53, 2.22, 2.31; C4-F5 1.39, 1.40, 3.74; N6-H15 1.01, 1.01, 1.66; F5-H15 2.44, 2.40, 0.95


CCC(C)(C)/C([SiH3])=C\O → CC.CC(C)=C([SiH3])C=O (loss of ethane)

Reactant (Å):
C 1.60 -0.22 -1.68
C 1.64 -0.19 -0.16
C 0.32 0.24 0.52
C 0.18 1.76 0.35
C 0.41 -0.04 2.03
C -0.92 -0.46 -0.06
Si -2.39 0.47 -0.70
C -1.04 -1.80 -0.14
O -0.15 -2.75 0.23
H 2.59 -0.42 -2.08
H 1.27 0.74 -2.09
H 0.93 -0.99 -2.04
H 2.41 0.50 0.18
H 1.97 -1.17 0.21
H 1.04 2.26 0.81
H -0.72 2.13 0.85
H 0.14 2.05 -0.70
H 1.27 0.47 2.45
H 0.50 -1.11 2.24
H -0.49 0.31 2.53
H -3.38 -0.52 -1.17
H -2.04 1.36 -1.82
H -3.02 1.31 0.34
H -1.94 -2.27 -0.53
H 0.65 -2.32 0.56

Transition state (Å), 246 kJ/mol above it:
C 2.25 0.32 0.58
C 1.55 -0.95 0.16
C -0.49 -0.45 -0.51
C -0.14 0.12 -1.86
C -1.06 -1.84 -0.59
C -0.98 0.47 0.47
Si -1.45 2.22 0.11
C -0.82 0.07 1.79
O -0.19 -1.01 2.06
H 1.82 1.20 0.08
H 3.31 0.29 0.35
H 2.14 0.48 1.65
H 1.97 -1.83 0.66
H 1.64 -1.15 -0.90
H -1.05 0.49 -2.33
H 0.56 0.96 -1.78
H 0.29 -0.64 -2.52
H -1.30 -2.24 0.39
H -1.98 -1.78 -1.17
H -0.38 -2.52 -1.10
H -2.50 2.30 -0.94
H -1.98 2.79 1.37
H -0.32 3.05 -0.35
H -1.10 0.73 2.61
H 0.53 -1.10 0.99

Product (Å), at 41 kJ/mol:
C 2.64 0.25 0.79
C 2.28 -1.18 0.44
C -1.16 -0.31 -0.72
C -1.01 0.19 -2.12
C -1.37 -1.80 -0.64
C -1.12 0.53 0.35
Si -0.98 2.38 0.15
C -1.23 0.02 1.74
O -0.94 -1.10 2.11
H 1.90 0.95 0.40
H 3.61 0.53 0.38
H 2.69 0.39 1.87
H 3.03 -1.88 0.80
H 2.20 -1.31 -0.64
H -1.95 0.07 -2.66
H -0.71 1.23 -2.18
H -0.27 -0.41 -2.65
H -1.83 -2.11 0.29
H -1.96 -2.13 -1.49
H -0.40 -2.30 -0.70
H -2.06 2.92 -0.71
H -1.08 2.99 1.49
H 0.31 2.76 -0.45
H -1.59 0.76 2.47
H 1.32 -1.46 0.88

Bond lengths, start to saddle to product (Å; atoms in order): C2-C3 1.55, 2.20, 3.73; O9-H25 0.96, 1.29, 2.60; C2-H25 2.46, 1.32, 1.09


C=C1C=CNC1C → CC1C/C1=C/C=N ([1,5] shift of a group)

Reactant (Å):
C 1.53 1.56 0.16
C 0.88 0.39 -0.01
C 1.32 -0.95 0.33
C 0.42 -1.82 -0.15
N -0.60 -1.21 -0.87
C -0.50 0.24 -0.62
C -1.58 0.71 0.34
H 1.09 2.49 -0.16
H 2.50 1.59 0.62
H 2.24 -1.20 0.84
H 0.44 -2.90 -0.09
H -1.52 -1.60 -0.75
H -0.58 0.79 -1.56
H -1.48 1.78 0.53
H -1.49 0.18 1.29
H -2.58 0.53 -0.07

Transition state (Å), 271 kJ/mol above it:
C 1.40 1.47 0.45
C 0.85 0.21 0.23
C 1.32 -1.08 0.18
C 0.36 -2.06 -0.20
N -0.74 -1.72 -0.81
C -0.34 0.62 -0.47
C -1.53 1.27 0.16
H 0.77 2.28 0.79
H 2.44 1.68 0.26
H 2.29 -1.36 0.57
H 0.54 -3.09 0.10
H -1.41 -2.49 -0.81
H -0.30 0.56 -1.55
H -1.40 2.34 0.26
H -1.72 0.85 1.14
H -2.41 1.10 -0.47

Product (Å), at 128 kJ/mol:
C 1.31 1.46 0.31
C 0.85 0.08 0.12
C 1.00 -1.21 0.38
C 0.06 -2.23 -0.11
N -0.99 -1.93 -0.78
C 0.04 1.13 -0.48
C -1.32 1.43 0.09
H 1.18 1.91 1.29
H 2.18 1.80 -0.24
H 1.83 -1.55 0.97
H 0.32 -3.26 0.13
H -1.50 -2.78 -1.02
H 0.13 1.23 -1.56
H -1.63 2.45 -0.15
H -1.31 1.33 1.18
H -2.05 0.73 -0.30

Bond lengths, start to saddle to product (Å; atoms in order): N5-C6 1.48, 2.40, 3.24; C1-C6 2.54, 2.15, 1.54